Loss of ammonia: 12 computed examples (gas phase, electronic energies; closed-shell steps only)

barrier in kcal/mol
CCNC(N)(O)F>>CCNC(=O)F.N  37 ± 1
CC(N)(O)N1CC1>>CC(=O)N1CC1.N  38 ± 1
CC[C@@](C)(F)[C@](C)(N)[C@H](N)O>>CC[C@@](C)(F)[C@](C)(N)C=O.N  40 ± 1
CC(C)(F)NC(N)=O>>CC(C)(F)N=C=O.N  49 ± 1
NC(N)C(O)CCF>>N.N=CC(O)CCF  53 ± 1
C=C(O)C[C@@H](N)N[C@H](S)Cl>>C=C(O)C/C=N/C(S)Cl.N  54 ± 1
CC1(N)C[SiH2]NC1=S>>CC1=C[SiH2]NC1=S.N  57 ± 1
CCC1=CC1(N)F>>C/C=C1C=C\1F.N  64 ± 1
N/N=C/[C@@](N)(O)[C@@H](S)NN>>N.N#C[C@@](N)(O)[C@@H](S)NN  65 ± 1
NCCC/C(Cl)=C(/O)Cl>>C=CC/C(Cl)=C(/O)Cl.N  71 ± 1
C[C@@H]1[C@@H](CCN)N1CCO>>C=C[C@@H]1[C@@H](C)N1CCO.N  73 ± 1
CCC(C)NSCN(C)N>>C=NCSNC(C)CC.N  73 ± 2